Computed barriers and reaction energies (gas phase, electronic energies; products apart; closed-shell steps only; ±0.4 kcal/mol)

C[C@H:2]([C@H:1](O)c1cccc[cH:4]1)[OH:3] → C[CH:2]=[O:3].O/[CH:1]=C1/C=CC=C[CH2:4]1 (loss of acetaldehyde): broken C1–C2, O3–H5; formed C4–H5; ΔE +44.7 kcal/mol, barrier 62.5 kcal/mol

C[C@H:2]([C@H:1](O)c1cccc[cH:4]1)[OH:3] → C[CH:2]=[O:3].O/[CH:1]=C1\C=CC=C[CH2:4]1 (loss of acetaldehyde): broken C1–C2, O3–H5; formed C4–H5; ΔE +47.7 kcal/mol, barrier 63.4 kcal/mol

C[C@@H](O)[C@H]([OH:1])[c:2]1cccc[cH:3]1 → C[C@@H](O)[C@@H]1[O:1][C@:2]12C=CC=C[CH2:3]2 (rearrangement): broken O1–H4; formed O1–C2, C3–H4; ΔE +44.5 kcal/mol, barrier 78.4 kcal/mol

C[C@H]([C@H](O)[c:2]1cccc[cH:3]1)[OH:1] → C[C@@H]1[C@H](O)[C@@:2]2(C=CC=C[CH2:3]2)[O:1]1 (rearrangement): broken O1–H4; formed O1–C2, C3–H4; ΔE +43.2 kcal/mol, barrier 84.9 kcal/mol

C[C@@H](O)[C@H:1]([OH:2])[c:3]1ccccc1 → CC(O)[CH:1]=[O:2].c1cc[cH:3]cc1 (fragmentation): broken C1–C3, O2–H4; formed C3–H4; ΔE +16.8 kcal/mol, barrier 85.7 kcal/mol

C[C@@H:2]([C@@H:1](O)c1ccccc1)[OH:3] → C[CH:2]=[O:3].O[CH2:1]c1ccccc1 (loss of acetaldehyde): broken C1–C2, O3–H4; formed C1–H4; ΔE +19.4 kcal/mol, barrier 93.8 kcal/mol